Calculated reactions (gas phase, electronic energies; products apart, ions in contact; closed-shell steps only)

Cc1c[c:1]([N+:2](=O)[O-:3])no1 → Cc1c[c:1]([O:3][N:2]=O)no1 ([1,2] shift of a group): broken C1–N2; formed C1–O3; reaction energy -0.21 ± 0.03 eV   barrier 2.66 ± 0.03 eV

Cc1c[c:3]([N+:4](=O)[O-])[n:2][o:1]1 → C/C(=C/[C:3]#[N:2])[O-:1].O=[N+:4]=O (fragmentation): broken O1–N2, C3–N4; reaction energy 0.99 ± 0.09 eV   barrier 2.78 ± 0.10 eV

Cc1cc([N+:2](=O)[O-:3])[n:1]o1 → Cc1cc(=[N+:2]=O)[n:1]([O-:3])o1 ([1,3] shift of a group): broken N2–O3; formed N1–O3; reaction energy 1.28 ± 0.03 eV   barrier 3.73 ± 0.03 eV

---

CC(=[CH2:1])[CH:2]([Cl:3])/[C:4](O)=[CH:5]/C → CC1=[CH:2][C@:4](O)([Cl:3])[C@@H:5](C)[CH2:1]1 (rearrangement): broken C2–Cl3; formed C1–C5, Cl3–C4; reaction energy -0.83 ± 0.03 eV   barrier 2.16 ± 0.03 eV

C[C:2](=[CH2:1])[CH:3](Cl)/C(O)=[CH:4]/C → C[C:2]#[CH:1].C[CH2:4]/C(O)=[CH:3]\Cl (fragmentation): broken C1–H5, C2–C3; formed C4–H5; reaction energy 1.76 ± 0.03 eV   barrier 3.28 ± 0.03 eV

C=C(C)[CH:1](Cl)/[C:2](=C/C)[OH:3] → C=C(C)[CH2:1]Cl.CC=[C:2]=[O:3] (fragmentation): broken C1–C2, O3–H4; formed C1–H4; reaction energy 0.84 ± 0.03 eV   barrier 4.10 ± 0.03 eV

---

CC([NH:1]c1cc([SiH3])on1)=[O:2] → C/C(=[N:1]\c1cc([SiH3])on1)[OH:2] ([1,3] hydrogen shift): broken N1–H3; formed O2–H3; reaction energy 0.47 ± 0.03 eV   barrier 2.01 ± 0.03 eV

CC(=O)[NH:2]c1cc([SiH3])o[n:1]1 → CC(=O)/[N:2]=c1\cc([SiH3])o[nH:1]1 ([1,3] hydrogen shift): broken N2–H3; formed N1–H3; reaction energy 0.98 ± 0.03 eV   barrier 2.76 ± 0.03 eV

[SiH3]c1cc(NC([CH3:1])=[O:2])no1 → [SiH3]c1cc(NC(=[CH2:1])[OH:2])no1 ([1,3] hydrogen shift): broken C1–H3; formed O2–H3; reaction energy 1.05 ± 0.03 eV   barrier 2.98 ± 0.03 eV

O=[C:2]([NH:1]c1cc([SiH3])on1)[CH3:3] → O=[C:2]=[CH2:3].[SiH3]c1cc([NH2:1])no1 (loss of ketene): broken N1–C2, C3–H4; formed N1–H4; reaction energy 1.67 ± 0.03 eV   barrier 3.43 ± 0.03 eV

O=[C:2]([NH:1]c1cc([SiH3])on1)[CH3:3] → O=[C:2]=[N:1]c1cc([SiH3])on1.[CH4:3] (loss of methane): broken N1–H4, C2–C3; formed C3–H4; reaction energy 0.78 ± 0.03 eV   barrier 3.76 ± 0.03 eV

CC(=O)Nc1c[c:1]([SiH3:3])[o:2]n1 → CC(=O)NC1=N[O:2][SiH2:3][CH:1]=C1 (rearrangement): broken C1–O2, Si3–H4; formed C1–H4, O2–Si3; reaction energy -0.49 ± 0.03 eV   barrier 4.41 ± 0.03 eV

---

C[C:1](=[S:2])[C:3](C)=[S:4] → C[C@:1]12[S:2][C@@:3]1(C)[S:4]2 (rearrangement): formed C1–S4, S2–C3; reaction energy 0.87 ± 0.02 eV   barrier 1.21 ± 0.02 eV

C[C:1](C([CH3:3])=[S:4])=[S:2] → C[C:1]1([SH:2])C(=[CH2:3])[S:4]1 (rearrangement): broken C3–H5; formed C1–S4, S2–H5; reaction energy 0.55 ± 0.02 eV   barrier 1.92 ± 0.02 eV

CC(=S)C([CH3:1])=[S:2] → CC(=S)C(=[CH2:1])[SH:2] ([1,3] hydrogen shift): broken C1–H3; formed S2–H3; reaction energy 0.07 ± 0.02 eV   barrier 2.56 ± 0.02 eV

CC(=[S:1])[C:2](=S)[CH3:3] → CC([S:1][CH3:3])=[C:2]=S ([1,3] shift of a group): broken C2–C3; formed S1–C3; reaction energy 0.40 ± 0.02 eV   barrier 3.41 ± 0.09 eV

---

C[C:1](=C=[CH:2]F)[CH2:3][OH:4] → C[C:1]#C[CH2:2]F.[CH2:3]=[O:4] (loss of formaldehyde): broken C1–C3, O4–H5; formed C2–H5; reaction energy 0.77 ± 0.02 eV   barrier 1.93 ± 0.02 eV

C[C:1](C[OH:3])=[C:2]=CF → C[C:1]1(/[CH:2]=C/F)C[O:3]1 (rearrangement): broken O3–H4; formed C1–O3, C2–H4; reaction energy -0.24 ± 0.02 eV   barrier 2.75 ± 0.02 eV

CC(=C=[CH:1][F:2])[CH2:3]O → C/C(C#[CH:1])=[CH:3]\O.[FH:2] (loss of hydrogen fluoride): broken C1–F2, C3–H4; formed F2–H4; reaction energy 0.16 ± 0.02 eV   barrier 2.87 ± 0.02 eV

OCC(=C=[CH:2][F:3])[CH3:1] → OCC(C#[CH:2])=[CH2:1].[FH:3] (loss of hydrogen fluoride): broken C1–H4, C2–F3; formed F3–H4; reaction energy 0.42 ± 0.02 eV   barrier 3.06 ± 0.02 eV

CC(C[OH:3])=[C:1]=[CH:2]F → CC1=[CH:1][CH:2](F)[O:3]C1 (rearrangement): broken O3–H4; formed C1–H4, C2–O3; reaction energy -1.53 ± 0.02 eV   barrier 3.44 ± 0.02 eV

---

CC1(SN)C[SiH2:3][O:2][CH2:1]1 → CC(C[SiH3:3])(SN)[CH:1]=[O:2] (rearrangement): broken C1–H4, O2–Si3; formed Si3–H4; reaction energy 1.60 ± 0.02 eV   barrier 3.62 ± 0.02 eV